Calculated reactions, lowest barriers found (gas phase, electronic energies; products apart)

reactant: CS(=O)(=O)/C(O)=C/C(=O)CO
product: CS(=O)(=O)C(=O)/C=C(\O)CO
reaction energy: -2.1 ± 0.8 kcal/mol
barrier: 4.0 ± 0.8 kcal/mol

reactant: CS(=O)(=O)/C(O)=C/C(=O)CO
product: CS(=O)O.O=C=CC(=O)CO
reaction energy: 18.2 ± 0.8 kcal/mol
barrier: 25.2 ± 0.8 kcal/mol

reactant: CS(=O)(=O)/C(O)=C/C(=O)CO
product: O=C(CO)CC1(O)CS1(=O)=O
reaction energy: 26.5 ± 0.8 kcal/mol
barrier: 79.4 ± 0.8 kcal/mol

reactant: CS(=O)(=O)/C(O)=C/C(=O)CO
product: C=O.CS(=O)(=O)/C(O)=C/C=O
reaction energy: 24.3 ± 0.8 kcal/mol
barrier: 109.8 ± 0.8 kcal/mol

reactant: C#CC/C(O)=C/C(C)=O
product: C#CCC(=O)/C=C(/C)O
reaction energy: -0.2 ± 0.4 kcal/mol
barrier: 3.5 ± 0.4 kcal/mol

reactant: C#CC/C(O)=C/C(C)=O
product: CC(=O)C1C=CC=C1O
reaction energy: -19.8 ± 0.4 kcal/mol
barrier: 69.7 ± 0.4 kcal/mol

reactant: C#CC/C(O)=C/C(C)=O
product: C#CC.CC(=O)C=C=O
reaction energy: 23.9 ± 0.4 kcal/mol
barrier: 100.5 ± 0.4 kcal/mol

reactant: O=C(/C=C/O)CCO
product: OCCC1=CC(O)O1
reaction energy: 25.3 ± 0.3 kcal/mol
barrier: 42.5 ± 0.3 kcal/mol

reactant: O=C(/C=C/O)CCO
product: O=C1CCOC(O)C1
reaction energy: -10.1 ± 0.3 kcal/mol
barrier: 55.2 ± 0.4 kcal/mol

reactant: O=C(/C=C/O)CCO
product: O/C=C/C1(O)CCO1
reaction energy: 19.4 ± 0.3 kcal/mol
barrier: 55.9 ± 0.3 kcal/mol

reactant: O=C(/C=C/O)CCO
product: O=CCC(=O)CCO
reaction energy: -2.3 ± 0.3 kcal/mol
barrier: 61.0 ± 0.3 kcal/mol

reactant: O=C(/C=C/O)CCO
product: O=C1CCOC1CO
reaction energy: -1.3 ± 0.3 kcal/mol
barrier: 75.0 ± 0.3 kcal/mol

reactant: O=C(/C=C/O)CCO
product: C=O.CC(=O)/C=C/O
reaction energy: 20.6 ± 0.3 kcal/mol
barrier: 96.5 ± 0.3 kcal/mol